Isomers by computed energy, kcal/mol (electronic energies, gas phase; best shapes found; machine-learned potential)

isomer,energy
C#CC(=N)B(C)C,0
CB(C)C=C=C=N,3 ± 1
C=[B-](C)C(=C)C#[NH+],27 ± 1
CB(C)C1=C=CN1,69 ± 2